[1,5] hydrogen shift: 15 computed examples (gas phase, no zero-point energy; closed-shell steps only)

reaction energy in kJ/mol
C=C(C#N)C(CO)=C(C)C → C=C(C)/C(CO)=C(/C)C#N: -5 ± 3
C/C(=C/C=N)CN → CC(/C=C\N)=C/N: -16 ± 2
N=c1cc(C(O)(O)F)[nH]o1 → Nc1cc(C(O)(O)F)no1: -81 ± 3
O=C=C(Cl)C1=NCCO1 → O=C/C(Cl)=C1\N=CCO1: -22 ± 3
FC1(F)C=CN=NC1 → FC1(F)C=NN=CC1: -24 ± 2
CC1=CC(F)C(S)=C1C → CC1=C(C)C(S)=C(F)C1: -3 ± 3
C=CCC(=S)N(C)C=O → C=C/C=C([S-])\[N+](C)=C/O: 122 ± 3
CC1=CC2CC2=C1O → CC1=C(O)C2CC2=C1: 10 ± 1
O=C/C(CO)=N\CCl → O/C=C(CO)\N=C\Cl: -18 ± 2
CC1=CC2CC2=C1O → CC1=C(O)C2=CC2C1: 85 ± 1
CC#C/C(SNO)=C(\C)CN → CC#C/C(=[S+]/N[O-])C(C)CN: 109 ± 3
N#CC1=C(/N=C\N)CN1 → N#CC1NC/C1=N/C=N: 30 ± 3
FC(=S)C=C1CC1 → F/C(S)=C/C1=CC1: 98 ± 2
CC(O)/C(C#CN)=N\S → CC(O)C(=C=C=N)NS: 4 ± 3
O=C(C#CCCl)N1CCCO1 → OC(=C=C=CCl)N1CCCO1: 94 ± 3